Easiest calculated reactions found for O=C=CC1CCC1, by partner (electronic energies, gas phase; reactants and products apart; closed-shell steps only; from a machine-learned potential)

| partner | products | barrier (kJ/mol) | reaction energy (kJ/mol) |
|---|---|---|---|
| hydroxyborane | O=CC(BO)C1CCC1 | 53 ± 3 | -145 ± 3 |
| cyclopentadiene | O=C1[C@H]2CC=C[C@H]2[C@H]1C1CCC1 | 55 ± 2 | -105 ± 2 |
| boron trifluoride | FB(F)O/C(F)=C/C1CCC1 | 106 ± 3 | -6 ± 3 |
| trimethylamine | CN(C)C.OC#CC1CCC1 | 118 ± 3 | 126 ± 3 |
| ethanol | CCO/C(O)=C/C1CCC1 | 120 ± 2 | -69 ± 2 |
| hydrogen fluoride | O=C(F)CC1CCC1 | 125 ± 2 | -134 ± 2 |
| methanethiol | CSC(=O)CC1CCC1 | 131 ± 3 | -151 ± 3 |
| furan | O=C1[C@H]2C=C[C@H](O2)[C@@H]1C1CCC1 | 139 ± 2 | -62 ± 2 |
| hydrogen sulfide | O=C(S)CC1CCC1 | 143 ± 2 | -129 ± 2 |
| imidazole | O=C(CC1CCC1)C1C=NC=N1 | 166 ± 4 | -49 ± 4 |
| trimethylphosphine | CP(C)CC(C=O)C1CCC1 | 241 ± 9 | -84 ± 3 |